Computed reactions, easiest found (gas phase, electronic energies; reactants and products apart; closed-shell steps only)

From C=N/C(=N\OC)OC

| product | reaction energy (kcal/mol) | barrier (kcal/mol) |
|---|---|---|
| COC1=NCN1OC | 9.5 ± 0.6 | 56.1 ± 0.6 |
| C=O.CN=C=NOC | 24.8 ± 0.6 | 58.6 ± 0.6 |
| CC/N=C(\N=O)OC | 2.2 ± 2.1 | 63.7 ± 0.6 |

From C=NC(O)C(C)(C)C

| product | reaction energy (kcal/mol) | barrier (kcal/mol) |
|---|---|---|
| C=N.CC(C)(C)C=O | 14.1 ± 0.6 | 44.5 ± 0.6 |
| C/N=C/O.C=C(C)C | 13.2 ± 0.6 | 52.8 ± 0.6 |
| [CH2-]/[NH+]=C(\O)C(C)(C)C | 34.4 ± 0.6 | 67.3 ± 0.6 |
| C=NC(=O)C(C)(C)C.[H][H] | 19.3 ± 0.6 | 84.7 ± 0.6 |
| C=NC=O.CC(C)C | 13.0 ± 0.6 | 85.9 ± 0.6 |
| CC1(C)CC=NC1O.[H][H] | 14.0 ± 0.6 | 106.5 ± 0.6 |

From CSC(C)S.Nc1ccnoc1=O

| product | reaction energy (kcal/mol) | barrier (kcal/mol) |
|---|---|---|
| CS[C@@H](C)S[C@]1(N)C=CNOC1=O | 4.5 ± 0.9 | 33.0 ± 0.9 |
| CS[C@@H](S)C[C@@]1(N)C=CNOC1=O | 7.6 ± 0.9 | 60.1 ± 0.9 |

From C[O+]=C1CCC1

| product | reaction energy (kcal/mol) | barrier (kcal/mol) |
|---|---|---|
| C=C1CC[O+]1C | 19.8 ± 0.2 | 52.7 ± 0.3 |